Calculated start, saddle point and product (electronic energies, gas phase; from a machine-learned potential, ±0.6 kcal/mol)

COC1=C(C(C)C)C[SiH2]1 → C=C(C(=[SiH2])OC)C(C)C (ring opening)

Reactant (Å):
C -0.16 -1.50 -2.55
O -0.02 -1.19 -1.18
C -0.16 0.13 -0.90
C -0.03 0.71 0.32
C 0.26 0.07 1.64
C -0.91 -0.82 2.07
C 1.56 -0.73 1.60
C -0.31 2.20 0.10
Si -0.56 1.75 -1.71
H -0.07 -2.58 -2.64
H -1.14 -1.19 -2.92
H 0.62 -1.01 -3.14
H 0.37 0.87 2.38
H -1.83 -0.26 2.12
H -1.04 -1.63 1.36
H -0.72 -1.26 3.06
H 2.41 -0.10 1.33
H 1.49 -1.53 0.87
H 1.77 -1.17 2.58
H -1.19 2.56 0.64
H 0.54 2.84 0.34
H 0.40 2.30 -2.70
H -1.92 1.92 -2.27

Transition state (Å), 41.8 kcal/mol above it:
C 0.91 -1.23 -2.05
O -0.39 -1.00 -1.51
C -0.57 0.28 -1.06
C -0.05 0.79 0.15
C 0.08 -0.01 1.43
C -1.12 -0.93 1.66
C 1.39 -0.80 1.47
C 0.13 2.17 0.14
Si -1.62 1.58 -1.64
H 0.99 -2.30 -2.24
H 1.03 -0.68 -2.99
H 1.68 -0.92 -1.35
H 0.12 0.73 2.24
H -2.05 -0.36 1.68
H -1.19 -1.66 0.85
H -1.01 -1.46 2.60
H 2.24 -0.16 1.26
H 1.37 -1.61 0.73
H 1.52 -1.25 2.45
H 0.09 2.74 1.06
H 0.56 2.66 -0.72
H -2.12 1.61 -3.04
H -2.62 2.14 -0.72

Product (Å), at 31.9 kcal/mol:
C 1.23 -0.79 -1.97
O -0.12 -0.85 -1.51
C -0.57 0.36 -1.02
C -0.00 0.85 0.25
C 0.01 -0.09 1.45
C -1.33 -0.79 1.63
C 1.15 -1.11 1.39
C 0.40 2.12 0.37
Si -1.82 1.20 -1.88
H 1.53 -1.81 -2.21
H 1.29 -0.16 -2.86
H 1.89 -0.39 -1.21
H 0.18 0.55 2.32
H -2.15 -0.08 1.69
H -1.52 -1.46 0.79
H -1.32 -1.39 2.54
H 2.11 -0.62 1.28
H 1.01 -1.80 0.56
H 1.17 -1.69 2.31
H 0.71 2.53 1.32
H 0.43 2.78 -0.49
H -2.39 0.64 -3.10
H -2.52 2.33 -1.25

Changing bonds at start, saddle and product (Å; atoms numbered as listed): C8–Si9 1.88, 2.57, 3.29